Calculated reaction energies (electronic energies, gas phase; products apart; machine-learned potential)

{"reactant": "C=C1C[C@@](BC)(N=S)[C@@H]1S", "reactions_kcal_mol": [{"product": "CBC1=NSC/C(=C/S)C1", "reaction_energy": -41.6, "error": 2.1, "type": "[3,3] sigmatropic shift"}, {"product": "C=C1CSN=C(BC)C1S", "reaction_energy": -41.6, "error": 2.1, "type": "[3,3] sigmatropic shift"}]}


{"reactant": "C#CCC(=O)OC(=O)COC(C)=O", "reactions_kcal_mol": [{"product": "C#CC=C=O.CC(=O)OCC(=O)O", "reaction_energy": 22.0, "error": 0.5}, {"product": "C#CCC(=O)O.CC(=O)OC=C=O", "reaction_energy": 32.7, "error": 0.5}, {"product": "CC(=O)OCC1OC=C=CC(=O)O1", "reaction_energy": 22.9, "error": 0.5}, {"product": "C#C/C=C(/O)OC(=O)COC(C)=O", "reaction_energy": 11.7, "error": 0.5, "type": "[1,3] hydrogen shift"}, {"product": "CC(=O)OCC(=O)Oc1ccco1", "reaction_energy": -19.1, "error": 0.5}, {"product": "C#CCC(=O)OC(=O)CO.C=C=O", "reaction_energy": 38.5, "error": 0.5, "type": "loss of ketene"}, {"product": "CC(=O)OCC(=O)OC1C=C=CO1", "reaction_energy": 52.0, "error": 0.5}]}